Calculated reactions, lowest barriers found (electronic energies, gas phase; products apart; closed-shell steps only; machine-learned potential)

Start: C=CC1(C)CCC(=N)C1=C

| product | reaction energy (kcal/mol) | barrier (kcal/mol) |
|---|---|---|
| C#C.CC1=C(C)C(=N)CC1 | 30.1 ± 0.7 | 64.3 ± 0.7 |
| C=C.C=C1CCC(=N)C1=C | 25.2 ± 0.7 | 86.9 ± 2.1 |
| C=CC(C)(CC)C(=C)C#N | 1.9 ± 0.7 | 95.8 ± 0.7 |
| C=CC(C)(C=C)CCC#N | 4.1 ± 0.7 | 98.9 ± 0.7 |